Calculated relative energies of isomers, kcal/mol (gas phase, electronic energies; best shapes found; machine-learned potential, ±0.8 kcal/mol)

isomer,energy
CP/C(Br)=C\CO,0
CP[C@@H](Br)[C@H]1CO1,11
C[PH](Br)=C=CCO,16

---

isomer,energy
CS(=O)(=O)CNC(=O)CC=[N+]=[N-],0
CS(=O)(=O)CN1NN=CCC1=O,7
CS(=O)(=O)CNC(=O)/C=C/N=N,9
C=S1(=O)CNC(O)(CC=[N+]=[N-])O1,55

---

isomer,energy
CC(=O)NCS(C)(=O)=O,0
C/C(O)=N/CS(C)(=O)=O,12
C=C(O)NCS(C)(=O)=O,26
CC(=O)NC=S(C)(=O)O,43
C=S(=O)(O)CNC(C)=O,45
C=S1(=O)CNC(C)(O)O1,59

---

isomer,energy
CNC(=O)Cc1ccc(OC)cc1,0
C/N=C(/O)Cc1ccc(OC)cc1,15
CN[C@@H]1C=C2C=CC(OC)=C[C@H]2O1,52

---

isomer,energy
CN(C)CNC(=O)CP(C)(C)=O,0
C[NH+](C)C/N=C(\[O-])CP(C)(C)=O,17
CN(C)CN/C(O)=C\P(C)(C)=O,20
CN(C)CN1C(=O)CP1(C)(C)O,30
CN(C)CN(C)C(=O)CP(C)O,30
C=P(C)(O)CC(=O)NCN(C)C,40

---

isomer,energy
O=C1CNC(COC(F)(F)F)O1,0
O=CCNC(=O)COC(F)(F)F,0
O=C(COC(F)(F)F)N/C=C\O,6
O=CC/N=C(/O)COC(F)(F)F,19
OC1CN/C(=C/OC(F)(F)F)O1,23
O=CC[NH2+]/C([O-])=C/OC(F)(F)F,47